Computed reactions, easiest found (electronic energies, gas phase; reactants and products apart; from a machine-learned potential)

{"reactant": "C#CCC(C)(Cl)OC", "reactions_kj_mol": [{"product": "C#CCC(=C)OC.Cl", "barrier": 153, "reaction_energy": 85, "error": 2, "type": "loss of hydrogen chloride"}, {"product": "C=C(Cl)OC.C=C=C", "barrier": 284, "reaction_energy": 119, "error": 2}, {"product": "C#C[C@H](Cl)[C@H](C)OC", "barrier": 297, "reaction_energy": 38, "error": 3}, {"product": "C#C/C=C(/C)Cl.CO", "barrier": 299, "reaction_energy": 79, "error": 2, "type": "loss of methanol"}, {"product": "C#CCC(=C)Cl.CO", "barrier": 328, "reaction_energy": 98, "error": 2, "type": "loss of methanol"}]}

---

{"reactant": "CN1NC1=S.OC1C=C1CF", "reactions_kj_mol": [{"product": "C/N=C1/N[C@]2(CF)[C@@H](O)[C@@H]2S1", "barrier": 82, "reaction_energy": -414, "error": 3}, {"product": "CN1C(=N)S[C@]2(CF)[C@H](O)[C@H]12", "barrier": 108, "reaction_energy": -418, "error": 3}]}

---

{"reactant": "N[C@H]1O[C@H]2CC=N[C@@H]1O2", "reactions_kj_mol": [{"product": "N=C[C@@H]1N=CC[C@H](O)O1", "barrier": 206, "reaction_energy": 34, "error": 3}]}

---

{"reactant": "C=C1CN=C1N=O", "reactions_kj_mol": [{"product": "C=C=C(N=C)N=O", "barrier": 170, "reaction_energy": 34, "error": 9, "type": "ring opening"}, {"product": "C#CCN=C=NO", "barrier": 235, "reaction_energy": 18, "error": 9}, {"product": "C=C1C=N/C1=N\\O", "barrier": 327, "reaction_energy": -64, "error": 9, "type": "[1,5] hydrogen shift"}, {"product": "[O-][N+]#CC12CN1C2", "barrier": 341, "reaction_energy": 49, "error": 9}, {"product": "CC1=CN=C1N=O", "barrier": 359, "reaction_energy": 110, "error": 9, "type": "[1,3] hydrogen shift"}]}

---

{"reactant": "C/C=N/OC.O=C1OBS1", "reactions_kj_mol": [{"product": "C=CN(OC)C1(O)OBS1", "barrier": 184, "reaction_energy": 40, "error": 3, "type": "addition"}]}

---

{"reactant": "CN1C/C1=N\\Cl.CNSNC", "reactions_kj_mol": [{"product": "CNSN(C)/C(=N\\Cl)N(C)C", "barrier": 169, "reaction_energy": -199, "error": 3}]}